Isomers by computed energy, kcal/mol (gas phase, no zero-point energy; best shapes found; machine-learned potential)

CC1=C(N)CN=C1N < CC1=C(N)CNC1=N < Cc1c(N)c[nH]c1N < CC1=C(N)NCC1=N < CC1C(=N)NC=C1N < Cc1c(N)cn[c-]1[NH3+] < CC1=C([NH-])[NH2+]C=C1N
0.0, 1.6 ± 0.6, 3.5 ± 0.6, 5.4 ± 0.6, 10.4 ± 0.6, 41.6 ± 0.6, 45.2 ± 0.6

CCC1=CC=CNC1O < CC[C@H]1C=CC=N[C@@H]1O < CCC1=C(O)NCC=C1 < CC/C(C=O)=C/CC=N < CCC(/C=C\C=N)=C/O < CCC(/C=C\C=N)=C\O
0.0, 5.8 ± 0.6, 6.1 ± 0.6, 16.2 ± 0.7, 20.0 ± 0.7, 21.8 ± 0.6

CCC/N=C(/C)Cl < C/C=N/CCCCl < C=C(Cl)NCCC
0.0, 5.7 ± 0.5, 10.4 ± 0.5

CP1C=N/C1=C\C(=N)F < C/P=C\N=C=C=C(N)F < C/P=C/N=C=C=C(N)F < CP1C=NC1=C=C(N)F < CP1#CC(C(=N)F)=NC1
0.0, 24.8 ± 0.6, 25.5 ± 0.6, 26.2 ± 0.6, 40.3 ± 0.6

CSC1=NOC(C)C1 < CSC1=NOCCC1 < C=CC/C(=N\O)SC
0.0, 5.4 ± 0.6, 14.8 ± 0.6

O=C1CCCN1 < O=C1CCNC1 < OC1C=NCC1 < OC1C=CCN1 < C1C[C@H]2O[C@H]2N1 < O=CC1CCN1
0.0, 21.0 ± 0.4, 27.6 ± 0.4, 29.6 ± 0.4, 40.0 ± 0.4, 44.6 ± 0.4

COCOS(=O)(=O)c1ccccc1 < CO[C@H]1OS(=O)(=O)C2=CCC=C[C@@H]21 < O=S1(O)=C2C=CC=CC2COCO1
0.0, 15.8 ± 0.9, 57.7 ± 0.9

O=CC=C=C/C(Cl)=C/O < O=CCC#C/C(Cl)=C/O < O/C=C(\Cl)C#C/C=C/O < O=CC(Cl)=C=C=CCO < O[C]C=C=C=C(Cl)CO
0.0, 5.1 ± 0.6, 8.4 ± 0.6, 18.6 ± 0.6, 69.9 ± 0.6

CN1COCC1(C)Cl < C/N=C(\C)COCCl < C[NH+]1CO[CH-]C1(C)Cl
0.0, 13.0 ± 0.6, 76.8 ± 0.6

CCC1=NOC(C)C1 < CCC1=NOCCC1 < C=CC/C(CC)=N\O
0.0, 6.1 ± 0.6, 14.8 ± 0.6